Computed reactions and their energies (gas phase, no zero-point energy; reactants and products apart; from a machine-learned potential, ±0.03 eV)

C/C([SH:3])=[CH:4]/O.C[C@H]1C[C@H]1[C:2]#[CH:1]>>CC(=[S:3])[C@@H:4](O)[C:2]([C@@H]1C[C@@H]1C)=[CH2:1]
broken S3–H5; formed C1–H5, C2–C4
ΔE = -1.51 eV

C/[C:3](S)=C/[OH:4].C[C@H]1C[C@H]1[C:2]#[CH:1]>>C[C@H]1C[C@H]1/[CH:2]=[CH:1]/[C@:3](C)(S)C=[O:4]
broken O4–H5; formed C1–C3, C2–H5
ΔE = -1.69 eV

C/C(=C/O)[SH:3].C[C@H]1C[C@H]1[C:2]#[CH:1]>>C/C(=C/O)[S:3][C:2]([C@@H]1C[C@@H]1C)=[CH2:1]
broken S3–H4; formed C1–H4, C2–S3
ΔE = -1.64 eV

C/C(S)=C/[OH:3].C[C@H]1C[C@H]1[C:2]#[CH:1]>>C/C(S)=C/[O:3]/[CH:1]=[CH:2]/[C@@H]1C[C@@H]1C
broken O3–H4; formed C1–O3, C2–H4
ΔE = -1.10 eV


N=NS[CH:2]=[CH2:1].OCS/[CH:4]=C/[CH3:3]>>N=NS[C@@H:2]([CH3:1])[C@H:4](C=[CH2:3])SCO
broken C3–H5; formed C1–H5, C2–C4
ΔE = -1.06 eV

N=NS[CH:2]=[CH2:1].OCS/[CH:4]=C/[CH3:3]>>N=NS[CH2:2][CH2:1][CH:4](C=[CH2:3])SCO
broken C3–H5; formed C1–C4, C2–H5
ΔE = -0.97 eV


C(=C/[O:2][Br:3])/[CH3:1]>>C(C=[O:2])=[CH2:1].[BrH:3]
broken C1–H4, O2–Br3; formed Br3–H4
ΔE = -1.05 eV


C1=CC([OH:1])C1.O=[C:2](C1BO1)[Cl:3]>>O=[C:2]([C@@H]1BO1)[O:1][C@@H]1C=CC1.[ClH:3]
broken O1–H4, C2–Cl3; formed O1–C2, H4–Cl3
ΔE = -0.52 eV

Cl[C:4](C1BO1)=[O:3].O[CH:1]1C=[CH:2]C1>>O[C:1]1=C[C@@H:2]([C@:4](Cl)([C@@H]2BO2)[OH:3])C1
broken C1–H5; formed C2–C4, H5–O3
ΔE = -0.76 eV

Cl[C:4](C1BO1)=[O:3].OC1[CH:1]=C[CH2:2]1>>O[C@@H]1[C@@H:1]([C@:4](Cl)([C@@H]2BO2)[OH:3])C=[CH:2]1
broken C2–H5; formed C1–C4, H5–O3
ΔE = -0.41 eV